Isomers by computed energy, kcal/mol (gas phase, electronic energies; best shapes found; from a machine-learned potential, ±0.4 kcal/mol)

C=CC#CC(C=O)OC < C=CC#C/C(=C\O)OC < C=CC1=C=C(OC)CO1 < C=C=C=C1[C@@H](O)[C@@H]1OC < CO[C@@H]1C2=C=CCO[C@H]21 < CO[C@@H]1C2=C=CC[C@H]1O2
0.0, 0.5, 10.4, 35.4, 46.7, 49.0

C/C=C(CF)\N=C/[SiH3] < C[C@@H]1C(CF)=N[C@H]1[SiH3] < C[C@@H]1/C(=C\F)N[C@H]1[SiH3]
0.0, 1.2, 9.0